Loss of methylamine, calculated reaction energy and barrier (gas phase, no zero-point energy; products apart; closed-shell steps only)

reaction energy, barrier in eV
- C=C1CCOC(Cl)(CN)N1C → C=CC(=C)N(C)C(=O)Cl.CN: 0.62 ± 0.03, 4.83 ± 0.03
- C/C=C(/C)CONC → C/C=C(/C)C=O.CN: -1.31 ± 0.02, 3.17 ± 0.02
- NCC(S)C=C=NN → CN.NN=C=CC=S: 0.82 ± 0.02, 4.40 ± 0.03
- CCC(CN)CNC → C=C(CC)CN.CN: 0.72 ± 0.02, 3.08 ± 0.03
- CNC(=O)C(C)(C)C → CC1(C)CC1=O.CN: 2.67 ± 0.02, 3.66 ± 0.02
- NC[C@H](O)[C@H](N)F → CN.NC(F)C=O: 1.08 ± 0.02, 4.27 ± 0.02
- NCC(Cl)PN → CN.N/P=C\Cl: 0.94 ± 0.02, 3.52 ± 0.09
- CCC(CC)C(C)NC → C=CC(CC)CC.CN: 0.78 ± 0.03, 2.98 ± 0.03
- CNC(N)CSC → CN.CSCC=N: 0.70 ± 0.02, 2.42 ± 0.02
- CNC1(F)CCN1 → CN.FC1=NCC1: 0.96 ± 0.02, 2.61 ± 0.02